Isomers by computed energy, kcal/mol (electronic energies, gas phase; best shapes found; ±0.6 kcal/mol)

CC1(C=S)CC(=O)O1  0
CC(=O)OC(C)=C=S  10
CC(=S)C1(C)OC1=O  14

C[C@H]1CCCO[C@@]1(C)NN  0
C/C(=N\N)C(C)CCCO  4
CCCCCO/C(C)=N/N  7
C=CC[C@H](C)[C@@](C)(O)NN  14
C/C(=[NH+]\[NH-])C(C)CCCO  28

C/C(=C\S)N=[PH](O)S  0
C/C(=C\S)N(O)PS  46
C/C(=C\S)[NH+](O)[P-]S  71

CN(CS)C(=O)CC(F)F  0
CO/C(CC(F)F)=N/CS  18
CO/C(CC(F)F)=[NH+]/C[S-]  43

C[C@]12CCC[C@H](CN1)C2  0
CNC1(C)C=CCCC1  17
C[C@]12CCCC[C@H]1CN2  19

CC1=C(C)C(C)CN=C1  0
CC1=CNCC(C)=C1C  3
C=C(C)/C(C)=C(/C)C=N  15
CC1=C(C)C2(C)CN2C1  17

O=C1OC[C@H]2O[C@@]12Cl  0
CC(=O)OC(Cl)=C=O  5
O=C(Cl)C(=O)C1CO1  10
O=C=C(Cl)OCC=O  30
O=C=C(Cl)OC1CO1  46

C=C(C)C/C(=N\CC(C)=O)OC  0
C=C(C)C/C(=N\CCC=O)OC  6
C=C(C)C/C(=N\C=C/CO)OC  14
C=C(C)C/C(=N\CC1CO1)OC  28

C/N=C(\CS(C)=O)OC  0
C[N-]/C(=C/[S+](C)O)OC  20
C[N-]/C(=C\[S+](C)O)OC  25
[CH2-][S+](O)C/C(=N\C)OC  28

C=C1C(=O)[C@]2(N)C[C@H]12  0
C=C1[C@H]2O[C@@H]1CC2=N  11
C=C1[C@H]2C[C@]1(N)[C]O2  53
C=C1C2=C(N)CC1O2  64
N[C@]12C[C@@H]3O[C][C@]31C2  69